Computed reactions, easiest found (gas phase, no zero-point energy; reactants and products apart; closed-shell steps only)

product, reaction energy, barrier (kcal/mol)

Start: CC1=CNNC1CS
C[C@H]1[C@@H]2CS[C@H]1NN2	-10.9 ± 0.6	40.4 ± 0.6
CS.Cc1cn[nH]c1	-13.2 ± 0.6	61.6 ± 0.6
C=C1[CH-]N[NH2+]C1CS	67.5 ± 0.6	109.4 ± 0.6

* * *

Start: CC1CP1C=S
C1=PS1.C=CC	27.4 ± 0.4	27.7 ± 0.4
C/C=C\P=C/S	-0.3 ± 0.4	32.8 ± 0.4
C=C(C)/P=C\S	0.3 ± 0.4	36.8 ± 0.4
C=CC/P=C/S	4.5 ± 0.4	39.9 ± 0.5
CCCP=C=S	-4.0 ± 0.4	44.1 ± 2.0
CC(C)P=C=S	-4.9 ± 0.4	47.8 ± 2.0
C=CCPC=S	4.0 ± 0.4	57.6 ± 2.0
S[C@H]1C[C@@H]2CP21	-2.0 ± 0.4	69.3 ± 0.5

* * *

Start: N=C(CO)N=O.O=C1SNC1=S
N=C(COC(=O)C(=S)NS)N=O	-29.0 ± 2.2	18.5 ± 2.2
N=C(COC(=S)C(=O)SN)N=O	-17.1 ± 2.2	37.2 ± 2.2
N=C(COSC1NSC1=O)N=O	6.7 ± 2.2	57.4 ± 2.2

* * *

Start: CC1CC(=N)[BH-]1OC(=[SH+])C(=N)O
CC1C[BH-]1C#[NH+].N=C(O)C(=O)S	11.2 ± 0.8	17.9 ± 0.8

* * *

Start: CP(C)(=O)Cc1ccc(C(F)(F)F)cc1
C=P(C)(O)Cc1ccc(C(F)(F)F)cc1	36.7 ± 1.1	58.1 ± 1.1

* * *

Start: O=C(Cl)[C@]1(O)O[C@@H]2C[C@@H]21
O=C(Cl)C(=O)[C@H]1C[C@H]1O	-21.9 ± 0.6	38.0 ± 0.6

* * *

Start: CN1SC1(F)F
C/N=[S+]\[C-](F)F	30.4 ± 0.4	54.6 ± 0.4
C/N=C(\F)SF	-2.5 ± 0.4	69.7 ± 2.1
CN(F)C(F)=S	22.9 ± 0.4	69.7 ± 2.0
C=NC(F)=S.F	-8.6 ± 0.4	75.4 ± 0.7

* * *

Start: ClC1=C(Cl)[C@H]2C[C@H]2S1
ClC1=CCC=[S+][C-]1Cl	20.5 ± 0.6	21.1 ± 0.6
C=C/C=C(/Cl)C(=S)Cl	7.2 ± 0.6	49.5 ± 0.6
Cl[C@@H]1[C@@H]2[C@@H]3S[C@@]1(Cl)[C@@H]32	27.2 ± 0.6	88.3 ± 2.1